Easiest reactions found, calculated (electronic energies, gas phase; reactants and products apart; machine-learned potential)

CC1(S)C=C1S.C[C@@H]1O[C@H]1C#CN1OO1

| product | barrier (eV) | reaction energy (eV) |
|---|---|---|
| C[C@@H]1O[C@H]1/C=C(/SC1=C[C@]1(C)S)N1OO1 | 1.53 ± 0.05 | -2.17 ± 0.05 |

---

B/C(=C(\C)C(=O)S)C1CC1

| product | barrier (eV) | reaction energy (eV) |
|---|---|---|
| B/C(=C(\C)C(O)=S)C1CC1 | 1.34 ± 0.03 | 0.09 ± 0.03 |
| B/C(=C/C=C)C(C)C(=O)S | 2.08 ± 0.09 | -0.55 ± 0.03 |
| B[C@@H](C1CC1)[C@@]1(C)SC1=O | 2.23 ± 0.03 | 0.35 ± 0.03 |
| BC(C(C)=C=O)=C1CC1.S | 2.49 ± 0.09 | 1.44 ± 0.03 |

---

CNC(F)(Br)OC#CF

| product | barrier (eV) | reaction energy (eV) |
|---|---|---|
| C/N=C(/F)Br.O=C=CF | 1.02 ± 0.03 | -0.91 ± 0.03 |
| Br.C/N=C(\F)OC#CF | 1.04 ± 0.03 | 0.59 ± 0.03 |
| Br.C/N=C(/F)OC#CF | 1.14 ± 0.03 | 0.68 ± 0.03 |
| C/N=C(\Br)OC#CF.F | 2.16 ± 0.03 | 0.49 ± 0.03 |
| C/N=C(/Br)OC#CF.F | 2.44 ± 0.03 | 0.79 ± 0.03 |

---

C=CCC/C(C=[OH+])=N/O

| product | barrier (eV) | reaction energy (eV) |
|---|---|---|
| C=CC/[O+]=C/C(C)=N\O | 2.17 ± 0.03 | 0.17 ± 0.03 |

---

C/C(=C\N(C)C)C(C)F

| product | barrier (eV) | reaction energy (eV) |
|---|---|---|
| [CH2-]/[N+](C)=C\[C@@H](C)[C@@H](C)F | 2.28 ± 0.03 | 1.13 ± 0.03 |

---

C/C=C(\C=S)ON

| product | barrier (eV) | reaction energy (eV) |
|---|---|---|
| C=C/C(=C\S)ON | 1.25 ± 0.02 | 0.05 ± 0.02 |
| CC1SC=C1ON | 1.49 ± 0.09 | 0.07 ± 0.02 |
| C/C=C1/ONC1S | 1.71 ± 0.02 | 0.26 ± 0.02 |
| CC=C=CS.N=O | 2.24 ± 0.02 | 1.80 ± 0.02 |

---

F/C=C1/CCC(Cl)S1

| product | barrier (eV) | reaction energy (eV) |
|---|---|---|
| Cl.F/C=C1/CC=CS1 | 1.95 ± 0.03 | 0.67 ± 0.02 |
| F/C=C1/CC(Cl)CS1 | 3.03 ± 0.03 | -0.10 ± 0.02 |
| FCC(=S)C/C=C/Cl | 3.34 ± 0.02 | 0.73 ± 0.02 |
| F/C=C/CCC(=S)Cl | 3.55 ± 0.03 | 0.60 ± 0.02 |

---

CCC1=C(Cl)SC(F)C1

| product | barrier (eV) | reaction energy (eV) |
|---|---|---|
| CCc1ccsc1Cl.F | 2.14 ± 0.03 | -0.19 ± 0.03 |
| CC[C@@]1(C(=S)Cl)C[C@H]1F | 3.16 ± 0.09 | 1.02 ± 0.03 |
| CC/C(=C/CF)C(=S)Cl | 3.23 ± 0.03 | 0.76 ± 0.03 |
| CCC(/C=C/F)C(=S)Cl | 3.30 ± 0.03 | 0.80 ± 0.03 |
| CCC(/C=C\F)C(=S)Cl | 3.66 ± 0.03 | 0.78 ± 0.03 |